Reactions found by calculation (gas phase, electronic energies; relative to the pair in contact; products in contact)

CC(C)(C)C1[CH2:1][O:2]1.[OH-:3]>>CC(C)(C)C([CH2:1][OH:3])[O-:2]
broken C1-O2; formed C1-O3
barrier 51 ± 1 kJ/mol; reaction energy -138 ± 1 kJ/mol

CC(C)(C)C1O[CH2:1]1.[OH-:2]>>CC(C)(C)C1O[CH-:1]1.[OH2:2]
broken C1-H3; formed H3-O2
barrier 57 ± 1 kJ/mol; reaction energy 54 ± 1 kJ/mol

CC(C)(C)[CH:2]1C[O:1]1.[OH-:3]>>CC(C)(C)[CH:2](C[O-:1])[OH:3]
broken O1-C2; formed C2-O3
barrier 172 ± 2 kJ/mol; reaction energy -129 ± 1 kJ/mol

CC(C)(C)[CH:2]1O[CH2:1]1.[OH-:3]>>CC(C)(C)[CH:2](O[CH3:1])[O-:3]
broken C1-C2, O3-H4; formed C1-H4, C2-O3
barrier 184 ± 2 kJ/mol; reaction energy -116 ± 1 kJ/mol

CC(C)(C)[CH:2]1O[CH2:1]1.[OH-:3]>>CC(C)(C)[CH2:2]O[CH2:1][O-:3]
broken C1-C2, O3-H4; formed C1-O3, C2-H4
barrier 247 ± 1 kJ/mol; reaction energy -97 ± 1 kJ/mol

---

[Br-:3].c1ccc([CH:1]2C[O:2]2)cc1>>c1ccc([CH:1](C[O-:2])[Br:3])cc1
broken C1-O2; formed C1-Br3
barrier 104 ± 3 kJ/mol; reaction energy 100 ± 3 kJ/mol

[Br-:4].c1ccc([CH:1]2[CH2:2][O:3]2)cc1>>[O-:3][Br:4].c1ccc([CH:1]=[CH2:2])cc1
broken C1-O3, C2-O3; formed O3-Br4
barrier 262 ± 3 kJ/mol; reaction energy 214 ± 3 kJ/mol

[Br-].c1ccc([CH:3]2[CH2:1][O:2]2)cc1>>[Br-].c1ccc([C:3]([CH3:1])=[O:2])cc1
broken C1-O2, C3-H4; formed C1-H4
barrier 266 ± 9 kJ/mol; reaction energy -134 ± 3 kJ/mol